Loss of bromide, calculated (gas phase, no zero-point energy; products in contact; closed-shell steps only)

(reaction energy, barrier; kcal/mol)
BrO[C@@]12CC[C@@H]1O2 | O=C1CCC=[O+]1.[Br-] | -22 ± 2 | 15 ± 2
NC(=O)C(=O)[C@@]1(Br)C[C@@H]1N | C=C(C=[NH2+])C(=O)C(N)=O.[Br-] | -3 ± 1 | 27 ± 1
CC/C(CN)=N/CBr | C=[NH+]/C(=C/N)CC.[Br-] | 7 ± 1 | 37 ± 1
N/C=C(\Br)C1C=NCC1 | [Br-].[NH2+]=C[C@@H]1[C@H]2CC=N[C@@H]12 | 16 ± 1 | 56 ± 1
CC(Br)/C=N/CN | C=C/C=[NH+]/CN.[Br-] | 9 ± 1 | 57 ± 1
CC(Br)/C=N/CN | C/C=C/NC=[NH2+].[Br-] | -5 ± 1 | 57 ± 1